Loss of hydrogen sulfide, calculated (gas phase, electronic energies; products apart; closed-shell steps only; from a machine-learned potential, ±0.5 kcal/mol)

reaction energy, barrier in kcal/mol
C[C@@H]1OCC[C@]1(C)S>>CC1=CCOC1C.S  18.5  63.1
C=CC(=S)C(S)S>>C=CC(=S)C=S.S  18.4  41.7
NCC(S)CN>>N/C=C\CN.S  15.8  71.2
C[C@@H]1OCC[C@]1(C)S>>C=C1CCOC1C.S  21.4  66.7
CCC#CCCS>>C=CC#CCC.S  19.7  73.4
C[C@@H](Cl)[C@@](C)(S)PN>>C/C(=P\N)C(C)Cl.S  15.6  57.9
C=C=NC(N)S>>C#C/N=C\N.S  16.2  50.4
C[C@H](C(=O)C(S)S)[C@@H](C)N>>C[C@H](C(=O)C=S)[C@@H](C)N.S  21.7  51.5
C[C@@H](S)[C@@H](Br)CO>>C/C=C(\Br)CO.S  21.4  74.3
C[C@@H](F)[C@](N)(S)CC=O>>CC(F)/C(N)=C/C=O.S  4.7  40.6
CC(S)(S)CN>>C/C(S)=C/N.S  14.1  62.3
CC(S)(S)CN>>C/C(S)=C\N.S  16.3  61.9